Easiest reactions found, calculated (gas phase, no zero-point energy; products apart; from a machine-learned potential)

product, barrier, reaction energy (kcal/mol)

C=C=C(OC)C1CO1
C=C/C(=C\C=O)OC	51.3 ± 2.0	-43.7 ± 0.3
C=O.CC#CC1CO1	52.5 ± 0.3	10.2 ± 0.3  (loss of formaldehyde)
C#C/C(=C\CO)OC	54.6 ± 2.1	-12.4 ± 0.3
C=C1COC=C1OC	56.5 ± 0.3	-36.6 ± 0.3  ([1,3] shift of a group)
COC#CCCC=O	59.7 ± 0.3	-13.6 ± 0.3
C=C=C(OC)C(C)=O	68.0 ± 2.1	-28.8 ± 0.3
C#C/C(=C/OC)OC	81.5 ± 0.3	0.1 ± 0.3

OC1=NCONC1
O=C1CNOCN1	37.2 ± 0.5	-7.4 ± 0.5  ([1,3] hydrogen shift)
NC/C(O)=N\C=O	59.5 ± 2.1	-37.2 ± 0.5
N=C/C(O)=N\CO	61.0 ± 2.1	-22.8 ± 0.5
C=NC(O)CN=O	70.9 ± 0.5	30.6 ± 0.5
CNOCN=C=O	87.4 ± 0.5	1.2 ± 0.5

NC1C=CNC=C1
N.c1ccncc1	43.5 ± 0.5	-13.9 ± 0.5  (loss of ammonia)
N[C-]1C=C[NH2+]C=C1	61.9 ± 0.5	50.6 ± 0.5  (hydrogen shift)
C1=[NH+][CH-][C@H]2N[C@H]2C1	68.1 ± 0.6	44.9 ± 0.5
N[C@H]1[C@H]2C=NC[C@@H]12	70.1 ± 0.5	13.0 ± 0.5
[NH3+]C1[C-]=CNC=C1	70.7 ± 0.5	67.3 ± 0.5  ([1,3] hydrogen shift)

COC1[BH2-][O+]=C(C)C(Cl)=C1F
CO[C@H]1BOC(C)=C(Cl)[C@H]1F	18.4 ± 0.8	-28.7 ± 0.8  (hydrogen shift)